Loss of water, calculated reaction energy and barrier (gas phase, no zero-point energy; products apart; closed-shell steps only; machine-learned potential, ±0.6 kcal/mol)

(reaction energy, barrier; kcal/mol)
CCC1=CC(N)(O)N(OC)C1 → CCC1=CC(=N)N(OC)C1.O: +7, 38
C=C(CCl)/C(O)=C(/O)S → C=C(CCl)C(O)=C=S.O: +22, 43
NNC(O)NP → N/N=C/NP.O: +5, 48
OC1=CNCNC1O → O.OC1=CNCN=C1: +12, 49
CCC(O)(C#CO)NBr → CC/C(C#CO)=N\Br.O: +5, 53
OCNC#CC=S → C=NC#CC=S.O: +18, 56
NP(O)C(N)(F)OC#CF → N=PC(N)(F)OC#CF.O: +43, 57
C[C@H]1C[C@](N)(O)[C@](N)(O)[C@H]1O → C[C@H]1CC(=N)[C@](N)(O)[C@H]1O.O: +9, 59
C=C(C)[C@H](CP)[C@H](N)O → C=C(C)C(C=N)CP.O: +13, 60
C=CC(C)(CC)CNO → C=CC(C)(C=N)CC.O: -26, 61
C=C[C@]1(C)C[C@H](O)NN1C → C=CC1(C)C=CNN1C.O: +17, 62
CC/C(C)=C(\C[SiH3])C(O)CC → C=C(CC)/C(=C/CC)C[SiH3].O: +11, 64
CC1=CC(O)CP1N → Cc1cccp1N.O: +10, 65
C=CN(CC)[C@H](O)[C@H](C)Br → C=CN(/C=C(\C)Br)CC.O: +16, 66
CB1NCCC1(C)O → C=C1CCNB1C.O: +10, 67
CN/C=C(/O)C(N)NO → CN/C=C(/O)C(=N)N.O: -42, 68
C=C=C1[C@@H](Cl)OC[C@H]1O → C#CC1=CCOC1Cl.O: +11, 69
C=C(C)C(CO)CC#N → C=C(C)C(=C)CC#N.O: +8, 70
CS[C@H]1C(N)=C(C)[C@@H]1O → CSC1=C(N)C(C)=C1.O: +53, 70
CC[C@H]([SiH3])[C@H](C)CO → C=C(C)C([SiH3])CC.O: +7, 73
CCC(C)(O)C(=O)C=N → C/C=C(\C)C(=O)C=N.O: +12, 75
C[C@H](CN)[C@@H](O)CF → C/C(=C\CF)CN.O: +16, 78
C[C@H](CN)[C@@H](O)CF → CC(/C=C\F)CN.O: +16, 79
C#C[C@H](C)[C@@H](O)[C@H](F)CC → C#CC(C)/C=C(/F)CC.O: +13, 79
C[C@H]1CNC[C@@]1(O)F → CC1=C(F)CNC1.O: +22, 82